Computed reactions, easiest found (electronic energies, gas phase; products apart; ±0.6 kcal/mol)

reaction, reaction energy, barrier (kcal/mol)
C#CNC(N)(CO)N=C>>N=C=CC/N=C(/N)CO,-22,24
C#CNC(N)(CO)N=C>>N=C=CC/N=C(\N)CO,-25,26
C#CNC(N)(CO)N=C>>C=C=N.C=NC(=N)CO,1,37
C#CNC(N)(CO)N=C>>C#C/N=C(\CO)N=C.N,13,42
C#CNC(N)(CO)N=C>>C=C=N.C=N/C(N)=C/O,4,49
C#CNC(N)(CO)N=C>>C#CNC1(N)COCN1,-6,60